Calculated barriers (electronic energies, gas phase)

Reactions of CC1=C(O)SC(=C=CBr)C1
  Br.C#Cc1cc(C)c(O)s1   barrier 34.2 ± 0.7 kcal/mol
  CC1CC(=C=CBr)SC1=O   barrier 62.4 ± 0.7 kcal/mol
  CC(=C=O)CC(S)=C=CBr   barrier 63.5 ± 0.7 kcal/mol
  C=C1C[C@@]2(/C=C/Br)S[C@@]12O   barrier 64.2 ± 0.7 kcal/mol
  C[C@@]12C[C@]1(/C=C\Br)SC2=O   barrier 66.2 ± 0.8 kcal/mol
  C[C@@]12C[C@]1(/C=C/Br)SC2=O   barrier 68.0 ± 0.8 kcal/mol
Reactions of CCP(C)C1(Cl)C=NC1=C=O
  CCP1(C)=C(Cl)C=NC1=C=O   barrier 33.9 ± 0.8 kcal/mol
  CCP(C)C1=CN=C1C(=O)Cl   barrier 45.5 ± 0.8 kcal/mol
  C#N.CCP(C)C(Cl)=C=C=O   barrier 48.8 ± 2.1 kcal/mol
  C=PCC.O=C=C1NC=C1Cl   barrier 50.8 ± 0.8 kcal/mol
  C/C=P\C.O=C=C1NC=C1Cl   barrier 51.3 ± 0.8 kcal/mol
  CCP(C)C(=O)C1=NC=C1Cl   barrier 59.1 ± 0.8 kcal/mol
  CP1CCC(=O)C2=NCC21Cl   barrier 61.4 ± 2.1 kcal/mol